[4+2] cycloaddition, calculated reaction energy (gas phase, electronic energies; relative to separate molecules; machine-learned potential)

reaction energy in kJ/mol
C=C(F)C1=NN1.C=C1CC12CO2>>FC1=C2NN2C[C@]2(C1)C[C@]21CO1  -167 ± 4
CC1(C)OC1=S.N=C=C(F)C=O>>CC1(C)OC12OC=C(F)C(=N)S2  -159 ± 4
C#CC(=C)C=O.O=C(O)C1CO1>>O=CC1=C=C[C@](O)([C@H]2CO2)OC1  54 ± 2
C#CC(=C)CC.C=CC(=N)OC>>CCC1=C=CCC(C(=N)OC)C1  -68 ± 4
C/N=c1/occ(O)s1.C=C(P)C1=CC1>>C/N=C1/O[C@H]2CC(P)=C3C[C@H]3[C@@]2(O)S1  -211 ± 4
C#CC(=C)C=O.O=C(O)C1CO1>>O=CC1=C=CO[C@](O)([C@H]2CO2)C1  47 ± 2